Calculated reaction energies (electronic energies, gas phase; products apart)

reaction, reaction energy (kcal/mol)
C=CCC(O)C(C)=O>>C=CC.CC(=O)C=O  20.5 ± 0.3
C=CCC(O)C(C)=O>>C=C1O[C@H](C)C[C@H]1O  0.5 ± 0.3
C=CCC(O)C(C)=O>>C=CCO/C(C)=C/O  27.3 ± 0.3
C=CCC(O)C(C)=O>>C=C1OCCCC1O  5.6 ± 0.3
C=CCC(O)C(C)=O>>CC1=C(O)CCCO1  0.5 ± 0.3
C=CCC(O)C(C)=O>>C/C(O)=C/O.C=C=C  47.3 ± 0.3
C=CCC(O)C(C)=O>>CC(=O)[C@H]1C[C@H](C)O1  8.7 ± 0.3
C=CCC(O)C(C)=O>>C=CCC(O)C(=C)O  15.3 ± 0.3
C=CCC(O)C(C)=O>>CC(=O)C1CCCO1  -6.1 ± 0.3
C=CCC(O)C(C)=O>>C[C@]1(O)C=CC[C@@H]1O  -2.6 ± 0.3
COC1=NC(C)(Cl)C1=O>>COC1(Cl)N=C(C)C1=O  5.9 ± 0.6
COC1=NC(C)(Cl)C1=O>>COC(=C=O)/N=C(\C)Cl  20.0 ± 0.6
COC1=NC(C)(Cl)C1=O>>CN1C(=O)C(=O)C1(C)Cl  -21.1 ± 0.6
COC1=NC(C)(Cl)C1=O>>C=C(Cl)C(=O)C(=N)OC  -2.1 ± 0.6
COC1=NC(C)(Cl)C1=O>>CC1(Cl)[C]O1.COC#N  79.2 ± 0.6
CN(C)C(O)C(=O)Cc1ccco1>>CNC.O=CC(=O)Cc1ccco1  22.0 ± 0.9
CN(C)C(O)C(=O)Cc1ccco1>>CN(C)C(O)C(=O)/C=C\C=C/C=O  17.0 ± 0.9
C#CNN(CC)CC>>C/C=N\CC.C=C=N  -21.5 ± 0.6
C#CNN(CC)CC>>C/C=N/CC.C=C=N  -25.2 ± 0.6
C#CNN(CC)CC>>C#CNNCC.C=C  22.3 ± 0.6
C#CNN(CC)CC>>C=C1NN(CC)C1C  -22.0 ± 0.6
CC(O)C(=O)CC=O>>C[C@H]1O[C@H](O)CC1=O  -8.0 ± 0.3
CC(O)C(=O)CC=O>>CC(O)/C(O)=C/C=O  -2.4 ± 0.3
CC(O)C(=O)CC=O>>CC(O)C(=O)/C=C/O  2.2 ± 0.3
CC(O)C(=O)CC=O>>C/C(O)=C1\CC(O)O1  20.0 ± 0.3
CC(O)C(=O)CC=O>>CC(O)C(=O)/C=C\O  -5.5 ± 0.3
CC(O)C(=O)CC=O>>C=CO.CC(O)=C=O  47.1 ± 0.3
CC(O)C(=O)CC=O>>C/C(O)=C(\O)CC=O  9.8 ± 0.3
C[BH-](S)C(=[NH2+])C(C)C>>C[BH-]1SC1([NH3+])C(C)C  16.4 ± 0.6
C=C=C(OC)C(C)P>>C=O.CC#CC(C)P  10.1 ± 0.6
C=C=C(OC)C(C)P>>C=CP.CC#COC  34.9 ± 0.6
C=C=C(OC)C(C)P>>COC1=CCPC1C  -37.4 ± 0.6
C=C(/C=N/CN)CS>>C=C1CSC1NCN  4.5 ± 0.6
C=C(/C=N/CN)CS>>C=C(C=N)CS.C=N  20.0 ± 0.6
C=C(/C=N/CN)CS>>C/C(=C\N=C\N)CS  -13.3 ± 0.6